Calculated reactions, lowest barriers found (gas phase, electronic energies; machine-learned potential, ±0.8 kcal/mol)

C#C[C@@H]1C(=O)NC(=O)[C@@H]1C#N

| product | barrier (kcal/mol) | reaction energy (kcal/mol) |
|---|---|---|
| O=C1C=C=CN=C=CC(=O)N1 | 50.1 | 38.9 |
| C=C=CC(C#N)C(=O)N=C=O | 80.7 | 14.1 |
| C#CC(C=C=N)C(=O)N=C=O | 86.9 | 39.0 |
| C#C[C@@H]1C(=O)OC(=N)[C@@H]1C#N | 89.0 | 18.7 |
| N#C[C@H]1C(=O)N[C@H]2OC=C=C12 | 93.3 | 55.5 |
| C#CCC(C#N)C(=O)N=C=O | 108.4 | 13.7 |
| C#CC(CC#N)C(=O)N=C=O | 108.8 | 12.2 |